Isomers, calculated energies in eV (gas phase, no zero-point energy; best shapes found; machine-learned potential, ±0.03 eV)

CC(N)(/C=C\N)CN < C/C(CN)=N/CCN < C=C(CN)C(N)CN < C[C@@]1(CN)N[C@@H]1CN < C/C(CN)=[NH+]\[CH-]CN < C/C(CN)=[NH+]/[CH-]CN
0.00, 0.24, 0.29, 0.59, 1.42, 1.54

---

NC1=C(CO)C(Cl)=NCC1 < C=N/C(Cl)=C(/CO)C(C)=N < C=N/C(Cl)=C(/CO)C(=C)N < C=C1[NH2+]C[N-]C(Cl)=C1CO
0.00, 1.10, 1.37, 1.95